Lowest calculated barriers found (gas phase, electronic energies; products apart; closed-shell steps only; ±0.6 kcal/mol)

Start: C/C=C(/CC)N=C=C(C)N

| product | barrier (kcal/mol) | reaction energy (kcal/mol) |
|---|---|---|
| C=C(N)/C=N\C(=C/C)CC | 63 | -12 |


Start: NCN(CCl)C(O)CO

| product | barrier (kcal/mol) | reaction energy (kcal/mol) |
|---|---|---|
| C=NCN.Cl.O=CCO | 31 | 33 |
| NCNCCl.O=CCO | 48 | 15 |
| C=N.OCC(O)NCCl | 67 | 23 |
| C=C(O)N(CN)CCl.O | 77 | 8 |


Start: CC[C@@]1(CO)[C@@H](C)N1C

| product | barrier (kcal/mol) | reaction energy (kcal/mol) |
|---|---|---|
| CCC(CO)/C(C)=N\C | 63 | -14 |
| CC/C(=C/O)C(C)NC | 70 | -17 |
| C=CC(CC)(CO)NC | 70 | -5 |
| C=O.CC[C@H]1[C@@H](C)N1C | 92 | 19 |